Loss of butadiene: 9 computed examples (gas phase, electronic energies; products apart; closed-shell steps only)

barrier, reaction energy in kJ/mol
C=C[C@H](C)[C@](C)(C=O)CC → C=CC=C.CC/C(C)=C\O: 223 ± 2, 117 ± 2
C=CCCN(C=O)CC → C=CC=C.CC/N=C/O: 237 ± 3, 118 ± 3
C=CCCN(C)C=O → C/N=C/O.C=CC=C: 244 ± 2, 119 ± 2
C=CCCN(C=O)CCC(=O)O → C=CC=C.O=C(O)CC/N=C/O: 248 ± 4, 111 ± 4
C=CCCN(C)C=O → C/N=C\O.C=CC=C: 300 ± 2, 134 ± 2
C=CCCN(C=O)CCC → C=CC=C.CCC/N=C\O: 332 ± 3, 131 ± 3
C=CCCN(C=O)CCCl → C=CC=C.O=CNCCCl: 350 ± 3, 65 ± 3
C=CCCN(C=O)COC(F)(F)F → C=CC=C.O=CNCOC(F)(F)F: 357 ± 4, 86 ± 4
C=CCCN(C)C=O → C=CC=C.CNC=O: 363 ± 2, 71 ± 2